Lowest calculated barriers found (electronic energies, gas phase; reactants and products apart; closed-shell steps only; machine-learned potential)

# CS/C(F)=C\O.NC1CC1=C=O

| product | reaction energy (kcal/mol) | barrier (kcal/mol) | kind |
|---|---|---|---|
| CS[C@@](F)(C=O)/C(O)=C1/C[C@@H]1N | -23.3 ± 0.8 | 19.5 ± 0.8 | addition |

# C=CC(=C=O)N(CC)SCN

| product | reaction energy (kcal/mol) | barrier (kcal/mol) | kind |
|---|---|---|---|
| C=CC1=C([O-])S[NH+]1CC.C=N | 26.2 ± 0.8 | 32.6 ± 0.8 |  |
| C=C/C(C=O)=N/CC.NC=S | -7.5 ± 0.8 | 36.6 ± 0.8 |  |
| C=CC(=C=O)NCC.NC=S | -2.3 ± 0.8 | 59.7 ± 0.8 |  |
| C/C=C1/C(=O)CCN1SCN | -28.8 ± 0.8 | 70.5 ± 2.2 |  |

# CCCS[C@@H](CNC)[C@@H](C)N

| product | reaction energy (kcal/mol) | barrier (kcal/mol) | kind |
|---|---|---|---|
| C=N.CCCS[C@@H](C)[C@@H](C)N | 15.8 ± 0.8 | 89.8 ± 2.1 |  |
| C.CCCS/C(=C/N)CNC | 12.3 ± 0.8 | 108.4 ± 0.8 | loss of methane |

# NC(C=O)CO.O=C(Br)CP

| product | reaction energy (kcal/mol) | barrier (kcal/mol) | kind |
|---|---|---|---|
| O=C[C@@H](CO)N[C@](O)(Br)CP | -3.7 ± 0.8 | 30.3 ± 0.8 | addition |
| N[C@@H](CO)[C@@H](O)O/C(Br)=C\P | 8.4 ± 0.8 | 35.9 ± 0.8 | addition |
| N/C(=C\OC(O)(Br)CP)CO | -0.5 ± 0.8 | 39.8 ± 0.8 | addition |
| NC(CO)COPCC(=O)Br | -21.8 ± 0.8 | 61.7 ± 0.8 | addition |
| NCCO.O=CPCC(=O)Br | 4.4 ± 0.8 | 78.0 ± 0.8 |  |